Isomers, calculated energies in kcal/mol (gas phase, no zero-point energy; best shapes found; ±0.6 kcal/mol)

CC(=O)/C(C(=O)O)=C(/C)O  0.0
C/C(O)=C1/C(=O)OCC1O  11.0
CC(=O)[C@@H]1C(=O)OC[C@@H]1O  11.2
C=C(O)C(C(C)=O)C(=O)O  17.1
CC(=O)C1=C(O)OCC1O  18.3
CC(=O)C(=C=O)C(O)CO  36.5
CC(O)=C=C(O)OCC=O  70.4

CC1(N)OC(=O)CS1  0.0
CC(=N)SCC(=O)O  1.3
CC1NOC(=O)CS1  45.6
C/C=N/OC(=O)CS  48.1
C/C=N\OC(=O)CS  48.5
C[C@@H]1SC[C@@]2(O)ON12  56.0
CC1NOC(O)=CS1  62.2
CC(NO)SC=C=O  72.0
CC(N=O)SCC=O  75.7

CC(=S)C(Br)=C=O  0.0
O=C1CC(S)=C1Br  0.7
CC(=O)C(Br)=C=S  1.1
OC1=C(Br)C(=S)C1  7.0
C=C(S)C(Br)=C=O  9.3
O=C/C(Br)=C1\CS1  9.8
C[C@@]12S[C@@]1(Br)C2=O  32.2

CCO/C(CC)=N/C=O  0.0
C[C@@H]1O[C@@]2(C)CO[C@@H]1N2  7.2
CCOC1(C)COC=N1  8.0
[C-]#[N+]C(C)(CO)OCC  29.8

CC(N)(S)CCO  0.0
CC(N)(CO)CS  0.1
CC([NH3+])([S-])CCO  15.1

CC/C(C)=C(\N)C=N  0.0
CC[C@@H]1C[C@@]1(N)C=N  12.1
CC1(/C(N)=C\N)CC1  15.5
CCC1(C)NC=C1N  20.9
CC/C(C)=C(\[NH-])C=[NH2+]  33.3